Substituent effects on [R]CC(=O)N=[N+]=[N-], calculated (electronic energies, gas phase; closed-shell steps only; lowest routes found; ±0.6 kcal/mol)

R = methoxy: COCC(=O)N=[N+]=[N-] → COC1NN=NC1=O

barrier, reaction energy (kcal/mol)
methoxy: 66, 2
dihydroxyboryl: 68, 1
trimethylsilyl: 70, 4
carboxymethyl: 72, 2
methyl: 72, 4